Lowest calculated barriers found (electronic energies, gas phase; reactants and products apart; machine-learned potential)

**C=N[C@@H](CC)[C@H]1C=C1N**

| product | reaction energy (eV) | barrier (eV) |
|---|---|---|
| C=NC(/C=C/[C]N)CC | +0.11 ± 0.03 | 1.66 ± 0.03 |
| CC/C=N/CC1(N)C=C1 | +0.04 ± 0.03 | 1.79 ± 0.03 |
| C=NC(/C=C\C=N)CC | -1.33 ± 0.03 | 3.27 ± 0.03 |


**C/C(=C\O)CS.C=C(C)C(=O)Cl**

| product | reaction energy (eV) | barrier (eV) |
|---|---|---|
| C/C(=C\O)CSC/C(C)=C(\O)Cl | -0.22 ± 0.04 | 0.93 ± 0.04 |
| C[C@@H](C[C@](C)(C=O)CS)C(=O)Cl | -1.17 ± 0.04 | 1.05 ± 0.04 |
| C/C(=C\S)C(O)C(C)(C)C(=O)Cl | -0.93 ± 0.04 | 1.17 ± 0.04 |
| CC(C=O)(CS)C(C)(C)C(=O)Cl | -1.05 ± 0.04 | 1.23 ± 0.04 |
| C=C(CS)[C@@H](O)C[C@H](C)C(=O)Cl | -0.81 ± 0.04 | 1.31 ± 0.04 |
| C/C(=C\OCC(C)C(=O)Cl)CS | -0.50 ± 0.04 | 2.13 ± 0.04 |


**CC1C=C(CF)/C1=C/S**

| product | reaction energy (eV) | barrier (eV) |
|---|---|---|
| C/C=C/C(=C=CS)CF | +0.18 ± 0.03 | 1.71 ± 0.03 |
| CC1CC(CF)=C1C=S | -0.27 ± 0.03 | 2.47 ± 0.03 |
| C[C@@H]1C=C(CF)[C@@H]1C=S | +0.07 ± 0.03 | 2.56 ± 0.03 |
| C=C1C=C(C)/C1=C\S.F | +0.35 ± 0.03 | 3.40 ± 0.03 |
| C.FCC1=C(C=S)C=C1 | +2.01 ± 0.09 | 3.50 ± 0.03 |
| CC1=CC(CF)=C1CS | +1.37 ± 0.03 | 3.82 ± 0.03 |


**O=C1C[Si@@H]2CN=NC[C@H]12**

| product | reaction energy (eV) | barrier (eV) |
|---|---|---|
| C=CC(=O)C[SiH]=C.N#N | -0.91 ± 0.03 | 1.22 ± 0.03 |
| C=[SiH]C/N=N\CC=C=O | +2.17 ± 0.03 | 2.46 ± 0.03 |
| O=C=C[SiH]1CCN=NC1 | -0.39 ± 0.03 | 3.53 ± 0.03 |